Lowest calculated barriers found (gas phase, electronic energies; products in contact; ±0.6 kcal/mol)

reaction, reaction energy, barrier (kcal/mol)
CC(C)COS(=O)(=O)[O-]>>C=C(C)C.O=S(=O)([O-])O  +8  50